Isomers by computed energy, kcal/mol (electronic energies, gas phase; best shapes found; machine-learned potential, ±0.7 kcal/mol)

CC1(C)C=C=C[C@]2(N)O[C@]12C  0.0
CC1=CC#C[C@](C)(N)[C@]1(C)O  7.6
CC1(C)C=C=C=C(N)C1(C)O  14.4

---

CP(C(=O)F)C(=O)CBr  0.0
CP(C(=O)F)C(Br)C=O  1.1
CP1C(=O)COC1(F)Br  12.7
CP(C(=O)F)C1(Br)CO1  23.7